Lowest calculated barriers found (gas phase, no zero-point energy; relative to separate molecules; products apart, ions in contact; closed-shell steps only)

product, reaction energy, barrier (kcal/mol)

**COC[SH+]CCc1ccccc1**
C=O.C[SH+]CCc1ccccc1	-1.5 ± 0.8	67.0 ± 0.8  (loss of formaldehyde)

**C=CC=C=NC(=C)C**
CC12CCC=CC1=N2	5.1 ± 0.6	43.4 ± 0.6
CC1=NC2=CC2CC1	16.3 ± 0.6	44.8 ± 0.6
C=C=C.C=CCC#N	13.9 ± 0.6	55.3 ± 0.6
C=C(C)C/C=C\C#N	-26.9 ± 0.6	58.1 ± 0.6  ([1,5] shift of a group)

**CC1(N)CSC(N)=C1N**
CC1=C(N)C(=N)SC1.N	0.3 ± 0.6	65.2 ± 0.7  (loss of ammonia)
C[C@]12CS[C@H](N)[C@@]1(N)N2	13.9 ± 0.6	68.8 ± 0.6
C=C1CSC(N)=C1N.N	15.1 ± 0.6	74.2 ± 0.6  (loss of ammonia)
CS/C(N)=C(/N)C(C)=N	11.1 ± 0.6	97.0 ± 0.6

**[C-]#[N+]/C=C(\Cl)C(=C)C**
[C-]#[N+]C1CC(C)=C1Cl	5.3 ± 0.6	38.8 ± 0.6  (ring closure (ring of 4))

**CC(N=O)OCN**
C/C=N/O.NC=O	-23.4 ± 0.5	41.9 ± 0.5
CC(NO)O[C]N	6.6 ± 0.5	44.6 ± 0.5
C=N.CC(O)N=O	15.8 ± 0.5	49.4 ± 0.5
C=COCN.N=O	28.6 ± 0.5	49.6 ± 0.5
C/C(=N\O)OCN	-22.6 ± 0.5	63.4 ± 0.5  ([1,3] hydrogen shift)
CC(=O)N=O.CN	11.8 ± 2.1	63.8 ± 0.6  (loss of methylamine)

**CC(O)(C(=O)Cl)N1OS1.N/C=C(/Cl)CS**
C[C@](O)([C@H](Cl)O[C@](Cl)(C=N)CS)N1OS1	-2.3 ± 1.1	42.3 ± 1.1  (addition)